Calculated barriers (gas phase, electronic energies; closed-shell steps only; ±0.8 kcal/mol)

reaction, barrier (kcal/mol)
O=C1CCNC1(F)F -> F.O=C1CCN=C1F | 52.0
O=C1CCNC1(F)F -> [O-]C1=CC[NH2+]C1(F)F | 66.2
O=C1CCNC1(F)F -> C=NC(F)(F)C(=C)O | 70.2
O=C1CCNC1(F)F -> OC1=CCNC1(F)F | 77.6
O=C1CCNC1(F)F -> OC12CCN1C2(F)F | 90.0
CC[C@@]1(F)CCC[C@](C)(O)C1 -> C=C1CCCC(F)(CC)C1.O | 69.7
CC[C@@]1(F)CCC[C@](C)(O)C1 -> CCC1(F)CCC=C(C)C1.O | 74.0
CC[C@@]1(F)CCC[C@](C)(O)C1 -> CCC(C)(F)CCCC(C)=O | 89.3
CC[C@@]1(F)CCC[C@](C)(O)C1 -> CCCC(F)(/C=C(/C)O)CC | 110.6
N#CCC1(CF)C=C([O-])OC1=O -> N#CCC(=O)/C(=C\C(=O)[O-])CF | 29.3
N#CCC1(CF)C=C([O-])OC1=O -> N#C[C@@H]1[C@@H]([C-]=O)[C@@]1(CF)C(=O)O | 75.6
N#CCC1(CF)C=C([O-])OC1=O -> N#C[C@@H](CF)[C@H]1C=C([O-])OC1=O | 105.4